Easiest reactions found, calculated (gas phase, electronic energies; reactants and products apart; closed-shell steps only)

Reactions of ClC1C=CN1.OOC1=CCC1
1. OOC1(C2C=C(Cl)N2)CCC1; activation energy 35.7 ± 0.8 kcal/mol, reaction energy -33.7 ± 0.8 kcal/mol

* * *

Reactions of CC1=C(N)C1N
1. C/C([C]N)=C/N; activation energy 24.1 ± 0.4 kcal/mol, reaction energy -6.4 ± 0.4 kcal/mol
2. CC1=CC1=N.N; activation energy 45.5 ± 0.4 kcal/mol, reaction energy 13.2 ± 0.4 kcal/mol
3. C=C1C=C1N.N; activation energy 58.3 ± 0.4 kcal/mol, reaction energy 18.9 ± 0.4 kcal/mol
4. CC1=CC1(N)N; activation energy 62.2 ± 0.4 kcal/mol, reaction energy 0.5 ± 0.4 kcal/mol

* * *

Reactions of C=NCCC#CC(O)F
1. C=NCCC#CC=O.F; activation energy 45.3 ± 0.6 kcal/mol, reaction energy 8.8 ± 0.6 kcal/mol
2. C=NCCC(F)=C=CO; activation energy 55.9 ± 0.6 kcal/mol, reaction energy 3.9 ± 0.6 kcal/mol
3. OC(F)C1=C=CCNC1; activation energy 58.5 ± 0.6 kcal/mol, reaction energy 5.6 ± 0.6 kcal/mol
4. C=NCCC(O)=C=CF; activation energy 71.4 ± 0.6 kcal/mol, reaction energy 5.0 ± 0.6 kcal/mol
5. C#CCCN=C.O=CF; activation energy 72.7 ± 0.6 kcal/mol, reaction energy 6.8 ± 0.6 kcal/mol
6. C=N[C@H]1C/C1=C\[C@@H](O)F; activation energy 76.5 ± 2.1 kcal/mol, reaction energy 3.0 ± 0.6 kcal/mol

* * *

Reactions of CC1OC=NCC1=O
1. C=CC(=O)CNC=O; activation energy 59.1 ± 0.6 kcal/mol, reaction energy -5.7 ± 0.6 kcal/mol
2. C=NC=O.CC=C=O; activation energy 64.6 ± 0.6 kcal/mol, reaction energy 35.2 ± 0.6 kcal/mol
3. [C-]#[N+]CC(=O)C(C)O; activation energy 71.0 ± 0.6 kcal/mol, reaction energy 19.0 ± 0.6 kcal/mol
4. C/C=N\CC(=O)C=O; activation energy 104.4 ± 0.6 kcal/mol, reaction energy 16.6 ± 0.6 kcal/mol

* * *

Reactions of N/C(F)=C/C=S.SC1CCCS1
1. N[C@](F)(CC=S)S[C@H]1CCCS1; activation energy 35.0 ± 0.8 kcal/mol, reaction energy -14.5 ± 0.8 kcal/mol
2. N[C@](F)(/C=C\S)[C@]1(S)CCCS1; activation energy 44.1 ± 0.8 kcal/mol, reaction energy -18.7 ± 0.8 kcal/mol
3. N[C@](F)(/C=C\S)[C@@]1(S)CCCS1; activation energy 47.3 ± 0.9 kcal/mol, reaction energy -16.3 ± 0.8 kcal/mol

* * *

Reactions of F[C@H]1CCC[C@@](F)(Cl)O1
1. Cl.FC1=CCCC(F)O1; activation energy 47.5 ± 0.6 kcal/mol, reaction energy 19.4 ± 0.6 kcal/mol
2. F.FC1CCC=C(Cl)O1; activation energy 58.8 ± 0.6 kcal/mol, reaction energy 17.7 ± 0.6 kcal/mol
3. F.FC1(Cl)CCC=CO1; activation energy 59.3 ± 0.6 kcal/mol, reaction energy 15.7 ± 0.6 kcal/mol
4. O=C(F)CCCC(F)Cl; activation energy 68.4 ± 0.6 kcal/mol, reaction energy -4.5 ± 0.6 kcal/mol
5. OC(F)(Cl)CC/C=C/F; activation energy 77.5 ± 0.6 kcal/mol, reaction energy 16.3 ± 0.6 kcal/mol
6. OC(F)(Cl)CC/C=C\F; activation energy 83.0 ± 0.6 kcal/mol, reaction energy 15.8 ± 0.6 kcal/mol
7. F[C@H]1CC[C@@](F)(CCl)O1; activation energy 84.2 ± 0.6 kcal/mol, reaction energy -2.1 ± 0.6 kcal/mol
8. OC(F)CC/C=C(\F)Cl; activation energy 86.5 ± 0.6 kcal/mol, reaction energy 20.1 ± 0.6 kcal/mol